Computed reactions and barriers (gas phase, no zero-point energy; products apart; closed-shell steps only; from a machine-learned potential)

reactant: C=C1C(N)=C(Br)[C:2](C)([F:3])[NH:1]1
product: C=C1C(N)=C(Br)[C:2](C)=[N:1]1.[FH:3]
bonds: broken N1-H4, C2-F3; formed F3-H4
reaction energy: 37 ± 3 kJ/mol
barrier: 142 ± 3 kJ/mol

reactant: C=C1C(N)=[C:2](Br)C(C)(F)[NH:1]1
product: C=C1C(=[NH2+])[C@@H:2](Br)[C@@](C)(F)[N-:1]1
bonds: broken N1-H3; formed C2-H3
reaction energy: 162 ± 3 kJ/mol
barrier: 320 ± 3 kJ/mol

reactant: C=C1C(N)=[C:2](Br)C(C)(F)[NH:1]1
product: C=C1C(=[NH2+])[C@H:2](Br)[C@@](C)(F)[N-:1]1
bonds: broken N1-H3; formed C2-H3
reaction energy: 173 ± 9 kJ/mol
barrier: 331 ± 3 kJ/mol

reactant: CC1(F)N[C:2](=[CH2:1])[C:4](N)=[C:3]1Br
product: C[C@]1(F)N[C:2][C@@:4]2(N)[CH2:1][C@@:3]12Br
bonds: broken C1-C2; formed C1-C3, C1-C4
reaction energy: 215 ± 3 kJ/mol
barrier: 381 ± 3 kJ/mol

reactant: C=C1C(N)=C(Br)[C:2](F)([CH3:3])[NH:1]1
product: C=C1C(N)=C(Br)[C:2](F)=[N:1]1.[CH4:3]
bonds: broken N1-H4, C2-C3; formed C3-H4
reaction energy: 75 ± 3 kJ/mol
barrier: 409 ± 3 kJ/mol

* * *

reactant: CC(=[CH2:1])[C:2](C)([SiH3])[CH2:3][CH3:4]
product: CC([CH3:1])=[C:2](C)[SiH3].[CH2:3]=[CH2:4]
bonds: broken C2-C3, C4-H5; formed C1-H5
reaction energy: 101 ± 2 kJ/mol
barrier: 237 ± 2 kJ/mol

reactant: C=C(C)[C:1](C)([SiH3:2])[CH2:3]C
product: C=C(C)/[C:1](C)=[CH:3]\C.[SiH4:2]
bonds: broken C1-Si2, C3-H4; formed Si2-H4
reaction energy: 106 ± 2 kJ/mol
barrier: 344 ± 2 kJ/mol

reactant: C=[C:1](C)[C:2](C)(CC)[SiH3:3]
product: C=[C:1](C)[SiH2:3][CH:2](C)CC
bonds: broken C1-C2, Si3-H4; formed C1-Si3, C2-H4
reaction energy: -25 ± 2 kJ/mol
barrier: 399 ± 9 kJ/mol

reactant: C=C(C)[C:1](C)(C[CH3:3])[SiH3:2]
product: C=C(C)[CH:1](C)C[CH2:3][SiH3:2]
bonds: broken C1-Si2, C3-H4; formed C1-H4, Si2-C3
reaction energy: -9 ± 2 kJ/mol
barrier: 439 ± 2 kJ/mol